Calculated reactions, lowest barriers found (electronic energies, gas phase; reactants and products apart; closed-shell steps only; machine-learned potential)

{"reactant": "CC(C)C(O)C(N)=O", "reactions_kj_mol": [{"product": "CC(C)C(O)C(=N)O", "reaction_energy": 57, "barrier": 201, "error": 2, "type": "[1,3] hydrogen shift"}, {"product": "CC(C)/C(O)=C(/N)O", "reaction_energy": 113, "barrier": 300, "error": 2, "type": "[1,3] hydrogen shift"}, {"product": "C[C@H]1C[C@@](N)(O)[C@@H]1O", "reaction_energy": 116, "barrier": 361, "error": 2}, {"product": "CCC.NC(=O)C=O", "reaction_energy": 82, "barrier": 374, "error": 2}, {"product": "CC1(C)[C@H](O)[C@]1(N)O", "reaction_energy": 158, "barrier": 376, "error": 2}, {"product": "CC(C)C=O.NC=O", "reaction_energy": 86, "barrier": 406, "error": 2}, {"product": "CC(C)CO.N=C=O", "reaction_energy": 86, "barrier": 434, "error": 2, "type": "loss of isocyanic acid"}]}

---

{"reactant": "C=C1O[C@H](O)N(S)[C@H]1C", "reactions_kj_mol": [{"product": "C=C(O)C(C)N(S)C=O", "reaction_energy": -32, "barrier": 151, "error": 3}, {"product": "C=C(OC=O)C(C)NS", "reaction_energy": 11, "barrier": 187, "error": 3}, {"product": "CC(=O)C(C)N(S)C=O", "reaction_energy": -72, "barrier": 195, "error": 3}]}

---

{"reactant": "CC1=C=C(N)B1.CNC(F)N=O", "reactions_kj_mol": [{"product": "C[NH+](C(F)N=O)C1(C)[BH-]2C(N)=C21", "reaction_energy": 38, "barrier": 53, "error": 4}, {"product": "CNC(F)[N+](=O)[BH-]1C(=N)C=C1C", "reaction_energy": -243, "barrier": 179, "error": 4, "type": "addition"}]}

---

{"reactant": "CCOC(F)/C(O)=C\\O", "reactions_kj_mol": [{"product": "CCO/C=C(\\O)C=O.F", "reaction_energy": 3, "barrier": 96, "error": 3, "type": "loss of hydrogen fluoride"}, {"product": "CCO.O=C/C(O)=C/F", "reaction_energy": 48, "barrier": 176, "error": 3, "type": "loss of ethanol"}, {"product": "CC=O.OC/C(O)=C/F", "reaction_energy": 58, "barrier": 248, "error": 3, "type": "loss of acetaldehyde"}, {"product": "CCOC(F)C(=O)CO", "reaction_energy": -34, "barrier": 288, "error": 3, "type": "[1,3] hydrogen shift"}, {"product": "CCF.O=C/C(O)=C\\O", "reaction_energy": 27, "barrier": 313, "error": 3}]}

---

{"reactant": "CCPC(=O)Br.OB1C=CCO1", "reactions_kj_mol": [{"product": "CC/P=C(/Br)OC1CCOB1O", "reaction_energy": 48, "barrier": 153, "error": 4, "type": "addition"}, {"product": "CCP(C(=O)Br)C1CCOB1O", "reaction_energy": -109, "barrier": 187, "error": 4, "type": "addition"}, {"product": "CCPC1(Br)C=CCOB(O)O1", "reaction_energy": -89, "barrier": 187, "error": 4}, {"product": "CCPC(O)(Br)OB1C=CCO1", "reaction_energy": 16, "barrier": 196, "error": 4, "type": "addition"}, {"product": "CCP(C(=O)Br)C1COB(O)C1", "reaction_energy": -91, "barrier": 199, "error": 4, "type": "addition"}, {"product": "CCC(=O)P[C@H]1B(O)OC[C@H]1Br", "reaction_energy": -58, "barrier": 246, "error": 4}]}

---

{"reactant": "C=C(OC)[C@H]1CC[C@@H]1C", "reactions_kj_mol": [{"product": "C=CCC/C=C(/C)OC", "reaction_energy": 11, "barrier": 239, "error": 2}]}